Isomers by computed energy, kJ/mol (gas phase, electronic energies; best shapes found)

| isomer | energy |
|---|---|
| CO/C(C)=C(/O)C(C)=S | 0 |
| COC(C)C(=O)C(C)=S | 2 ± 3 |
| CO/C(C)=C(\[O-])C(C)=[SH+] | 138 ± 9 |

| isomer | energy |
|---|---|
| CC(C)(C)CC(N)=O | 0 |
| CC(C)(C)CC(=N)O | 46 ± 2 |
| CC(C)(C)/C=C(/N)O | 110 ± 2 |
| CC1(C)CC(N)(O)C1 | 117 ± 2 |